Computed activation energies (gas phase, electronic energies; closed-shell steps only; machine-learned potential)

reaction, barrier (kJ/mol)
C[C@H](N)[C@@H](O)S[C@@H](C)O>>CC(N)C=O.CC(O)S,213 ± 3
C[C@H](N)[C@@H](O)S[C@@H](C)O>>CC=O.C[C@H](N)[C@@H](O)S,218 ± 3
C[C@H](N)[C@@H](O)S[C@@H](C)O>>C[C@H]([NH3+])[C-](O)S[C@@H](C)O,294 ± 3
C[C@H](N)[C@@H](O)S[C@@H](C)O>>C=CS[C@H](O)[C@H](C)N.O,305 ± 3
COCC1C=CCOO1>>COCC(O)/C=C\C=O,185 ± 9
COCC1C=CCOO1>>COC/C(O)=C/CC=O,225 ± 2
COCC1C=CCOO1>>COCC(=O)C/C=C\O,245 ± 2
COCC1C=CCOO1>>C#C.C=O.COCC=O,289 ± 9
CC(C)/C(=C\O)P(C)O>>CC(C)/C=C\O.CP=O,246 ± 3
CC(C)/C(=C\O)P(C)O>>CC(C)=C(C=O)P(C)O.[H][H],257 ± 3
CC(C)/C(=C\O)P(C)O>>CC1(C)/C(=C\O)[PH]1(C)O,273 ± 3
CC(C)/C(=C\O)P(C)O>>C.C/C=C(\C=O)P(C)O,275 ± 3
CC(C)/C(=C\O)P(C)O>>C=P/C(=C/O)C(C)C.O,278 ± 3
CC(C)/C(=C\O)P(C)O>>C.CC(C)/C(=C\O)P=O,280 ± 3